Isomers by computed energy, kJ/mol (gas phase, no zero-point energy; best shapes found; from a machine-learned potential, ±4 kJ/mol)

COCSC(=O)Cc1cccs1  0
COCS/C(O)=C\c1cccs1  64
COCSC1=C[C@@H]2SC=C[C@@H]2O1  114
COCSC(=O)CC=C=CC=S  208